Computed reactions, easiest found (electronic energies, gas phase; reactants and products apart)

Start: CC1(Cl)CC=C1[SiH3]

| product | barrier (kcal/mol) | reaction energy (kcal/mol) |
|---|---|---|
| C=C/C([SiH3])=C(\C)Cl | 34.7 ± 0.5 | -4.8 ± 0.5 |
| C=C/C([SiH3])=C(/C)Cl | 44.0 ± 0.5 | -3.3 ± 0.5 |
| CC1=C([SiH3])C(Cl)C1 | 46.8 ± 0.5 | -1.9 ± 0.5 |
| C=C1CC=C1[SiH3].Cl | 49.3 ± 0.5 | 21.2 ± 0.5 |
| CC1=CC=C1[SiH3].Cl | 62.1 ± 0.5 | 51.4 ± 0.5 |
| C[C@]1(Cl)[C@H]2C[C@]21[SiH3] | 79.2 ± 2.1 | 13.2 ± 0.5 |
| [SiH3][C@]12CC[C@@]1(Cl)C2 | 83.8 ± 0.5 | 7.4 ± 0.5 |

* * *

Start: C=C[C@H]1C[C@@H]1S.N=C(O)CCl

| product | barrier (kcal/mol) | reaction energy (kcal/mol) |
|---|---|---|
| O=C(CCl)NCC[C@H]1C[C@@H]1S | 34.8 ± 0.8 | -31.8 ± 0.8 |
| O/C(=C/Cl)NCC[C@H]1C[C@@H]1S | 48.0 ± 0.8 | -5.5 ± 0.8 |

* * *

Start: C=C(OC#N)C(C)OCC

| product | barrier (kcal/mol) | reaction energy (kcal/mol) |
|---|---|---|
| C#CC(C)OCC.N=C=O | 47.9 ± 0.7 | 6.9 ± 0.7 |
| C/C=C(/C)OC#N.CC=O | 48.6 ± 0.7 | 3.4 ± 0.7 |
| C/C=C(\C)OC#N.CC=O | 50.5 ± 0.7 | 2.9 ± 0.7 |
| C=C=C(C)OCC.N=C=O | 52.6 ± 0.7 | 2.4 ± 0.7 |
| C#CC(C)OCC.N#CO | 66.3 ± 0.7 | 31.6 ± 0.7 |
| C=C.C=C(OC#N)C(C)O | 70.2 ± 0.7 | 19.2 ± 0.7 |

* * *

Start: O=C=C1SC1(Cl)Br

| product | barrier (kcal/mol) | reaction energy (kcal/mol) |
|---|---|---|
| O=C1S/C1=C(/Cl)Br | 22.1 ± 2.1 | -13.0 ± 0.5 |
| O=C(Br)C1=C(Cl)S1 | 36.4 ± 0.5 | 3.0 ± 0.5 |
| O=C(Cl)C1=C(Br)S1 | 40.6 ± 0.5 | 2.6 ± 0.5 |
| [O-]C#C/[S+]=C(\Cl)Br | 41.1 ± 2.1 | 13.1 ± 0.5 |